Computed reactions and their energies (gas phase, electronic energies; reactants and products apart; closed-shell steps only; ±0.03 eV)

**C=CN(C)C[SiH](C)CN**
- CN1CCNC[SiH](C)C1: energy change -0.21 eV
- C/C=N/C.C=[Si](C)CN: energy change +1.33 eV
- C=CN(C)[SiH](C)CCN: energy change -1.09 eV
- C=CN(C)CC[SiH](C)N: energy change -1.19 eV
- CN1CCC[SiH](CN)C1: energy change -0.51 eV
**O/C(F)=C(\O)P.O=C1N2NC12Cl**
- O=C(F)[C@](O)(P)[C@]1(O)N2N[C@@]21Cl: energy change -1.69 eV
- O=C(P)[C@](O)(F)[C@@]1(O)N2N[C@]21Cl: energy change -1.45 eV
- OC(=P)[C@](O)(F)O[C@@H]1N2N[C@@]12Cl: energy change -1.02 eV